Computed reactions, easiest found (electronic energies, gas phase; reactants and products apart; closed-shell steps only)

reaction, barrier, reaction energy (kcal/mol)
C=C(N)[C@@H](CC=O)[C@@H](N)O -> C/C(N)=C\CC=O.NC=O | 42.3 ± 0.7 | 1.2 ± 0.7
C=C(N)[C@@H](CC=O)[C@@H](N)O -> C[C@@]1(N)[C@H]([C@@H](N)O)[C@@H]1C=O | 45.6 ± 0.7 | 8.0 ± 0.7
C=C(N)[C@@H](CC=O)[C@@H](N)O -> C=C(N)C(C=N)CC=O.O | 53.8 ± 0.7 | 11.8 ± 0.7
C=C(N)[C@@H](CC=O)[C@@H](N)O -> C=C(N)CCC=O.N=CO | 99.9 ± 0.7 | 10.7 ± 0.7
NP(O)CCOC=O -> [NH3+]P([O-])CCOC=O | 35.8 ± 0.6 | 12.9 ± 0.6
NP(O)CCOC=O -> NP1CCOC(O)O1 | 50.8 ± 0.6 | 7.5 ± 0.6
NP(O)CCOC=O -> C=CP(N)O.O=CO | 52.3 ± 0.6 | 16.4 ± 0.6
NP(O)CCOC=O -> N=PCCOC=O.O | 56.0 ± 0.6 | 40.7 ± 0.6
NP(O)CCOC=O -> CCOC=O.NP=O | 63.4 ± 0.6 | 4.3 ± 0.6
BCS[C@@](CBr)(SC)[C@@H](C)N -> BCSC(C=N)(CBr)SC.C | 86.4 ± 2.1 | 15.4 ± 0.8
C[C@@H](F)[C@H](O)C(F)=C=O -> CC(F)/C=C(/F)C(=O)O | 42.5 ± 0.6 | -35.2 ± 0.6
C[C@@H](F)[C@H](O)C(F)=C=O -> CC(F)/C(O)=C/C(=O)F | 46.0 ± 0.6 | -47.8 ± 0.6
C[C@@H](F)[C@H](O)C(F)=C=O -> C[C@@]1(F)[C@H](O)[C@]1(F)C=O | 49.8 ± 0.6 | -0.3 ± 0.6
C[C@@H](F)[C@H](O)C(F)=C=O -> O=C[C@]1(F)C[C@@H](F)[C@@H]1O | 55.5 ± 0.7 | -11.1 ± 0.6
C[C@@H](F)[C@H](O)C(F)=C=O -> C=CC(O)C(F)=C=O.F | 59.4 ± 0.6 | 18.1 ± 0.6
C[C@@H](F)[C@H](O)C(F)=C=O -> CC(F)C=O.OC#CF | 62.3 ± 0.6 | 55.1 ± 0.6
C[C@@H](F)[C@H](O)C(F)=C=O -> CC(F)C=O.O=C=CF | 63.7 ± 0.7 | 19.6 ± 0.6
C[C@@H](F)[C@H](O)C(F)=C=O -> C/C=C(/O)C(F)=C=O.F | 66.5 ± 0.6 | 10.8 ± 0.6
C[C@@H](F)[C@H](O)C(F)=C=O -> C[C@@H](F)[C@@H]1OC(O)=C1F | 68.9 ± 0.7 | 10.3 ± 0.7
C=C=NC(C)N.O/C=C\O -> C=C(/N=C(/C)N)C(O)CO | 30.8 ± 0.7 | -43.4 ± 0.7
C=C=NC(C)N.O/C=C\O -> C[C@@H](N)N=C=C[C@@H](O)[CH-][OH2+] | 68.0 ± 0.7 | 56.7 ± 0.7
O=C=C1OCC(O)O1 -> O=CCOC(=O)C=O | 22.5 ± 0.3 | -34.3 ± 0.3
O=C=C1OCC(O)O1 -> O=C=C(O)OCC=O | 44.1 ± 0.3 | 4.5 ± 0.3
[BH3-][S+]=C=NCc1ccc(Cl)cc1 -> [BH3-]S[C]/[NH+]=C\c1ccc(Cl)cc1 | 85.4 ± 0.8 | 40.7 ± 0.9
[BH3-][S+]=C=NCc1ccc(Cl)cc1 -> [BH3-]SC#[N+]/C=C1/C=CC(Cl)=CC1 | 98.6 ± 0.8 | 23.9 ± 0.9
C=NOC1CC(=N)O1 -> C=CON=C.N=C=O | 41.3 ± 0.6 | 0.9 ± 0.6
C=NOC1CC(=N)O1 -> C=C=N.C=NOC=O | 52.8 ± 0.6 | 19.4 ± 0.6
C=NOC1CC(=N)O1 -> C#N.N=C1CC(O)O1 | 54.9 ± 0.6 | -25.9 ± 0.6
C=NOC1CC(=N)O1 -> C=NOC(C)OC#N | 89.5 ± 0.6 | 1.1 ± 0.6